[1,3] hydrogen shift, calculated barrier and reaction energy (electronic energies, gas phase; closed-shell steps only)

(barrier, reaction energy; kcal/mol)
BC(=C=O)OC → B=C(C=O)OC: 30.1 ± 0.4, 26.4 ± 0.4
COB/C(S)=N\N → COBC(=S)NN: 30.5 ± 0.5, -6.6 ± 0.5
NC(S)C=C=CCO → [NH3+]C([S-])C=C=CCO: 30.6 ± 0.6, 18.1 ± 0.6
C/C=C(/S)SC(C)(C)C → C/C=C(/[S-])[SH+]C(C)(C)C: 37.0 ± 0.6, 34.3 ± 0.6
C=C(O)NC(N)CO → CC(=O)NC(N)CO: 40.9 ± 0.6, -26.1 ± 0.6
C=C(NF)OC → CO/C(C)=N\F: 45.8 ± 0.4, -15.5 ± 0.4
CON(C)CC(N)=O → CON(C)CC(=N)O: 47.0 ± 0.6, 11.9 ± 0.6
CC(=S)[C@H]1SCO[C@H]1Br → C/C(S)=C1\SCOC1Br: 52.9 ± 0.6, -3.8 ± 0.6
C=C(S)CC1(C)CC1 → CC(=S)CC1(C)CC1: 55.9 ± 0.6, -3.9 ± 0.6
C/C(O)=C\CNCl → CC(=O)CCNCl: 57.0 ± 0.5, -10.5 ± 0.5
C/C(Cl)=C(\N)Br → CC(Cl)C(=N)Br: 62.1 ± 0.4, -7.7 ± 0.4
N=C[C@H]1CSC(=C=S)[C@@H]1OCl → N/C=C1/CSC(=C=S)C1OCl: 63.9 ± 0.8, -1.0 ± 0.8
C=CN[C@H](O)[C@@](C)(F)SN → C/C=N/[C@H](O)[C@@](C)(F)SN: 65.7 ± 0.7, -6.3 ± 0.7
CC(C)/N=C/CF → CC(C)N/C=C/F: 66.6 ± 0.5, 6.5 ± 0.5
C/C=N/C(C#CF)=N/COC → C=CN/C(C#CF)=N/COC: 68.7 ± 0.8, -0.8 ± 0.8
CC(=C=C(N)S)CCC1CC1 → C/C(=C\C(=N)S)CCC1CC1: 69.0 ± 0.8, -18.6 ± 0.8
C/C=N/C(C)CCl → C=CNC(C)CCl: 70.0 ± 0.5, 5.9 ± 0.5
COCC(C=O)OC → COC/C(=C\O)OC: 71.8 ± 0.3, 4.9 ± 0.3
CC/N=C/C(C)O → CCN/C=C(\C)O: 74.0 ± 0.5, 6.8 ± 0.5
CC(C)=NCN → CC(C)/N=C/N: 74.1 ± 0.4, -8.6 ± 0.4
CC(=O)OC(C)P → C=C(O)OC(C)P: 74.2 ± 0.5, 26.7 ± 0.5
O=C(Cl)[C@H](Br)[C@@]1(Br)CCO1 → O/C(Cl)=C(/Br)C1(Br)CCO1: 75.4 ± 0.7, 15.1 ± 0.7
CN1C(=N)OCC1=O → Cn1c(O)coc1=N: 86.9 ± 0.6, 32.8 ± 0.6